Easiest reactions found, calculated (gas phase, electronic energies; products apart)

From CC1=COC(N)NC1

| product | barrier (kcal/mol) | reaction energy (kcal/mol) | kind |
|---|---|---|---|
| C/C(=C/O)C/N=C/N | 33.5 ± 0.6 | +1.6 ± 0.6 |  |
| C=C(C)C=O.N=CN | 34.2 ± 0.6 | +12.6 ± 0.6 | retro-[4+2] cycloaddition |
| CC(C=O)C/N=C/N | 44.9 ± 0.6 | -2.4 ± 0.6 |  |
| CC(C=O)CNC=N | 46.2 ± 0.6 | -1.1 ± 0.6 |  |
| C/C(=C/O)CNC=N | 46.9 ± 0.6 | -1.4 ± 0.6 |  |
| C/C(=C/OC=N)CN | 65.0 ± 0.6 | +12.1 ± 0.6 |  |
| C[C@@]12CN[C@@H](N1)OC2 | 86.2 ± 2.1 | +1.1 ± 0.6 |  |